Easiest reactions found, calculated (gas phase, no zero-point energy; products apart; closed-shell steps only; ±0.6 kcal/mol)

CC(O)C1NCN1
  C=N.CC(O)C=N   barrier 49.0 kcal/mol   ΔE = +7.0 kcal/mol
  C=CC1NCN1.O   barrier 75.2 kcal/mol   ΔE = +19.9 kcal/mol

---

N=C1CCCC(Cl)O1
  Cl.N#CCCCC=O   barrier 45.0 kcal/mol   ΔE = +11.4 kcal/mol
  Cl.N=C1CCC=CO1   barrier 50.3 kcal/mol   ΔE = +17.1 kcal/mol
  N#CCCCC(O)Cl   barrier 56.9 kcal/mol   ΔE = +1.1 kcal/mol
  NC(=O)CC/C=C\Cl   barrier 73.3 kcal/mol   ΔE = -2.7 kcal/mol
  N=CCCCC(=O)Cl   barrier 76.3 kcal/mol   ΔE = +3.9 kcal/mol
  N=C(O)CC/C=C/Cl   barrier 84.3 kcal/mol   ΔE = +9.9 kcal/mol

---

S[C@@H]1NC=C2N[C@H]21
  [NH-]C1=CC(S)[NH+]=C1   barrier 14.2 kcal/mol   ΔE = -32.5 kcal/mol
  SC1C=[NH+][C-]=CN1   barrier 16.2 kcal/mol   ΔE = -12.4 kcal/mol
  N/C=C1/NC1C=S   barrier 34.1 kcal/mol   ΔE = -26.1 kcal/mol
  [S-][C@@H]1[NH+]=C[C@H]2N[C@@H]12   barrier 36.2 kcal/mol   ΔE = -28.8 kcal/mol

---

CCC(N)(O)C1OCCO1
  CCC(=O)C1OCCO1.N   barrier 41.4 kcal/mol   ΔE = +13.0 kcal/mol
  CCC(=N)C1OCCO1.O   barrier 54.1 kcal/mol   ΔE = +15.7 kcal/mol
  C/C=C(\N)C1OCCO1.O   barrier 58.0 kcal/mol   ΔE = +16.8 kcal/mol
  CCC(N)=C1OCCO1.O   barrier 65.1 kcal/mol   ΔE = +18.3 kcal/mol
  C[CH-]C([NH3+])(O)C1OCCO1   barrier 74.5 kcal/mol   ΔE = +71.8 kcal/mol
  C=CO[C@@H](O)[C@@](N)(O)CC   barrier 83.0 kcal/mol   ΔE = +1.8 kcal/mol

---

CCN1CC(=S)/C(=C\Cl)C1
  C/C=[N+]1/CC([S-])=C(CCl)C1   barrier 52.5 kcal/mol   ΔE = +12.6 kcal/mol
  C/C=[N+]1\CC([S-])=C(CCl)C1   barrier 52.6 kcal/mol   ΔE = +12.3 kcal/mol
  C=C.S=C1CNC/C1=C/Cl   barrier 73.4 kcal/mol   ΔE = +23.3 kcal/mol

---

CCCSC(=O)CC
  C=CC.CCC(O)=S   barrier 56.6 kcal/mol   ΔE = +28.2 kcal/mol
  CCCOC(=S)CC   barrier 61.6 kcal/mol   ΔE = +12.2 kcal/mol
  CC=C=O.CCCS   barrier 67.6 kcal/mol   ΔE = +37.2 kcal/mol
  C/C=C(\O)SCCC   barrier 74.9 kcal/mol   ΔE = +19.8 kcal/mol
  CCC(=O)CCCS   barrier 80.9 kcal/mol   ΔE = +7.6 kcal/mol

---

CC1=NC(=S)N(C)C(C)C1
  CC1=[N+](C)C([S-])=NC(C)C1   barrier 56.4 kcal/mol   ΔE = +22.7 kcal/mol
  C=[N+]1C([S-])=N[C@@H](C)C[C@H]1C   barrier 57.0 kcal/mol   ΔE = +32.3 kcal/mol
  C=[N+]1C([S-])=N[C@@H](C)C[C@@H]1C   barrier 58.2 kcal/mol   ΔE = +30.8 kcal/mol
  C=CC/C(C)=N\C(S)=N\C   barrier 59.3 kcal/mol   ΔE = +27.5 kcal/mol
  C=C1CC(C)N(C)C(=S)N1   barrier 63.7 kcal/mol   ΔE = -6.5 kcal/mol
  C/N=C(\C)C/C(C)=N\C=S   barrier 77.6 kcal/mol   ΔE = +24.6 kcal/mol

---

SN[C@]12OC[C@H]1CO2
  C=CCOC(=O)NS   barrier 31.2 kcal/mol   ΔE = -39.0 kcal/mol
  OCC1CO/C1=N\S   barrier 36.2 kcal/mol   ΔE = -17.8 kcal/mol
  C=O.SNC1=CCO1   barrier 38.2 kcal/mol   ΔE = +23.2 kcal/mol
  OCC1CO/C1=N/S   barrier 49.0 kcal/mol   ΔE = -15.0 kcal/mol

---

CC(O)(O)/C(F)=C(\O)CO
  C/C(O)=C(\F)C(=O)CO.O   barrier 30.2 kcal/mol   ΔE = -3.2 kcal/mol
  CC(=O)/C(F)=C(\O)CO.O   barrier 38.3 kcal/mol   ΔE = -0.3 kcal/mol
  CC(O)(O)[C@@H](F)[C@]1(O)CO1   barrier 67.4 kcal/mol   ΔE = +3.6 kcal/mol
  C.O=C(CO)C(F)=C(O)O   barrier 68.4 kcal/mol   ΔE = -0.7 kcal/mol
  C=C(O)/C(F)=C(\O)CO.O   barrier 70.3 kcal/mol   ΔE = +16.7 kcal/mol
  CC(=O)O.OC/C(O)=C\F   barrier 71.8 kcal/mol   ΔE = +1.7 kcal/mol

---

C[SiH2]C(NCCl)=C(C)C
  C=NC([SiH2]C)=C(C)C.Cl   barrier 24.2 kcal/mol   ΔE = +18.5 kcal/mol
  C[SiH2]/C(=N\CCl)C(C)C   barrier 71.2 kcal/mol   ΔE = +3.7 kcal/mol
  C.C=C(C)C(=[SiH2])NCCl   barrier 81.2 kcal/mol   ΔE = +45.6 kcal/mol

---

OC1CCN(C(P)=S)N1
  NN(CCC=O)C(P)=S   barrier 41.9 kcal/mol   ΔE = +7.3 kcal/mol
  O.PC(=S)N1CCC=N1   barrier 53.4 kcal/mol   ΔE = +2.0 kcal/mol
  OC1CC[NH+](C(=P)[S-])N1   barrier 54.1 kcal/mol   ΔE = +17.8 kcal/mol
  CCN(NC=O)C(P)=S   barrier 84.1 kcal/mol   ΔE = -2.2 kcal/mol
  P[C@@H]1SO[C@H]2CCN1N2   barrier 90.1 kcal/mol   ΔE = +27.0 kcal/mol

---

C#CCC(=C=C)/C=C/N
  C#CC1(/C=C/N)CC1=C   barrier 51.1 kcal/mol   ΔE = +8.4 kcal/mol
  C=C=C.C=C=C=C=CN   barrier 74.7 kcal/mol   ΔE = +42.5 kcal/mol
  C=C1[C@]23C[C@]12[C@@H]1[C@@H](N)[C@@H]13   barrier 91.3 kcal/mol   ΔE = +36.5 kcal/mol